Substituent effects on [R]COC(=O)CCF, computed (electronic energies, gas phase; products apart; closed-shell steps only; lowest routes found; from a machine-learned potential, ±0.7 kcal/mol)

R = cyanomethyl: N#CCCOC(=O)CCF → N#CCCO.O=C=CCF

R,barrier relative to R = H / kcal/mol,reaction energy / kcal/mol
H,0.0,+41.6
methylthio,+1.1,+37.5
allyl,+1.7,+39.9
cyanomethyl,+1.8,+39.5
dimethylamino,+3.3,+40.1
carboxy,+4.3,+38.0
(R = H: 75.6 kcal/mol)